Loss of water, calculated barrier (gas phase, no zero-point energy; relative to separate molecules; closed-shell steps only; machine-learned potential)

(barrier; kJ/mol)
CCO/C=C1\CCC(O)(S)S1 → CCO/C=C1\CCC(=S)S1.O: 174 ± 3
CP(C)C1CO1.O=CO → CP(C)C1CO1.O.[C-]#[O+]: 253 ± 3
C1CO1.O=CO → C1CO1.O.[C-]#[O+]: 257 ± 1
CC1=COC1N(C)O → C=NC1OC=C1C.O: 261 ± 2
CCSCC(N)(O)[SiH3] → CCSCC(N)=[SiH2].O: 268 ± 2
CCC(=N)CC(C)(O)/N=C\F → C=C(CC(=N)CC)/N=C\F.O: 310 ± 3